Calculated relative energies of isomers, kcal/mol (electronic energies, gas phase; best shapes found; from a machine-learned potential, ±0.6 kcal/mol)

| isomer | energy |
|---|---|
| C=C(C)/C=C(\N)Br | 0.0 |
| CC1=C(N)C(Br)C1 | 1.0 |
| C[C@]12C[C@H]1[C@@]2(N)Br | 21.3 |

| isomer | energy |
|---|---|
| Nc1ccc([C@H]2CC[C@H]2C=O)cc1 | 0.0 |
| C=CC(/C=C\O)c1ccc(N)cc1 | 5.9 |
| NC1=CC2O/C=C\CC/C=C\2C=C1 | 26.8 |

| isomer | energy |
|---|---|
| BC1OC=C(C)NC1=O | 0.0 |
| BC1OCC(=O)NC1=C | 3.7 |
| BC1OCC(=O)N=C1C | 10.1 |
| BC1OCC(O)=NC1=C | 13.6 |
| BC1OC=C(O)NC1=C | 28.9 |

| isomer | energy |
|---|---|
| C=[N+]=CN([S-])CC | 0.0 |
| CCN(S)C1C=N1 | 22.8 |
| CCN(S)[C]C=N | 30.2 |

| isomer | energy |
|---|---|
| CC(=O)N[C@H]1CC[C@@H]1CC(=O)O | 0.0 |
| CCC(/C=C/C(=O)O)NC(C)=O | 0.1 |
| CCC(/C=N/C(C)=O)CC(=O)O | 6.2 |

| isomer | energy |
|---|---|
| CC/C=C/c1cccs1 | 0.0 |
| C=C(CC)c1cccs1 | 0.1 |
| C=CC(C)c1cccs1 | 4.5 |
| c1csc(C2CCC2)c1 | 7.8 |
| C1=C[C@]2(SC1)[C@H]1CC[C@H]12 | 37.4 |
| C1=CC2CCCC=C1S2 | 37.5 |
| S=C/C=C\C=C1CCC1 | 39.4 |
| C=C=CC(=S)C1CCC1 | 52.3 |